Computed reactant, transition state and product (electronic energies, gas phase; ±0.8 kcal/mol)

CC(=O)Nc1ccc(CC#N)s1 → C/C(O)=N\c1ccc(CC#N)s1 ([1,3] hydrogen shift)

20
reactant, positions in Å
C -0.554 0.122 1.239
C 0.842 -0.021 1.466
C 1.468 -0.735 0.485
S 0.361 -1.243 -0.729
C -0.968 -0.485 0.090
C 2.922 -1.100 0.378
C 3.688 -0.564 1.503
N 4.274 -0.133 2.400
N -2.259 -0.523 -0.448
C -2.787 0.393 -1.334
C -1.918 1.577 -1.662
O -3.896 0.228 -1.795
H -1.232 0.650 1.892
H 1.368 0.384 2.318
H 3.352 -0.711 -0.545
H 3.052 -2.183 0.363
H -2.842 -1.328 -0.283
H -1.651 2.124 -0.759
H -2.468 2.221 -2.339
H -0.991 1.251 -2.132

20
transition state, 42.3 kcal/mol above the reactant
C -0.698 -0.175 1.476
C 0.658 -0.394 1.837
C 1.426 -0.821 0.792
S 0.499 -0.967 -0.646
C -0.939 -0.428 0.154
C 2.894 -1.152 0.795
C 3.696 -0.080 1.388
N 4.322 0.766 1.866
N -2.152 -0.352 -0.522
C -2.494 0.460 -1.501
C -1.719 1.573 -2.099
O -3.674 0.125 -1.869
H -1.469 0.164 2.151
H 1.055 -0.221 2.826
H 3.250 -1.323 -0.221
H 3.082 -2.067 1.357
H -3.366 -0.724 -0.894
H -0.834 1.794 -1.508
H -2.357 2.449 -2.168
H -1.418 1.296 -3.107

20
product, 7.9 kcal/mol relative to the reactant
C -0.526 0.175 1.304
C 0.871 0.101 1.586
C 1.563 -0.627 0.667
S 0.516 -1.240 -0.562
C -0.868 -0.493 0.167
C 3.031 -0.942 0.625
C 3.733 -0.368 1.772
N 4.274 0.095 2.682
N -2.136 -0.687 -0.387
C -2.555 0.116 -1.280
C -1.873 1.299 -1.879
O -3.776 -0.085 -1.803
H -1.248 0.690 1.917
H 1.342 0.565 2.439
H 3.492 -0.551 -0.284
H 3.199 -2.020 0.631
H -4.132 -0.871 -1.369
H -0.961 1.535 -1.342
H -2.550 2.151 -1.863
H -1.637 1.084 -2.920

Changing bonds at start, saddle and product (Å; atoms numbered as listed): N9-H17 1.01, 1.32, 2.23; O12-H17 2.41, 1.33, 0.97